Isomers by computed energy, kcal/mol (gas phase, no zero-point energy; best shapes found; ±0.7 kcal/mol)

isomer,energy
C=C=C(N)[N-][S+](O)CCN,0.0
CC1=C(N)N(SCCN)O1,3.2
C=C=C(N)N(O)SCCN,15.5

---

isomer,energy
CCCC1=NO[C@@H](C)[C@H]1Cl,0.0
CCCC1=NOCC1(C)Cl,0.8
CCCC1=NOCCC1Cl,5.4
CCC/C(N=O)=C(\Cl)CC,23.9
C=C(Cl)/C(CCC)=N\OC,25.3

---

isomer,energy
CC/C=C(/C(N)=O)C(O)CCl,0.0
CCC[C@@]1(C(N)=O)O[C@H]1CCl,14.7
CC/C=C(/C(=N)O)C(O)CCl,16.7
CCC[C@@]1([C@H](O)CCl)OC1=N,38.2
C/C=C/C(=C(\[NH3+])[O-])C(O)CCl,41.6

---

isomer,energy
CCC(F)C(C)=N,0.0
CC/C(F)=C(/C)N,5.3
C[C@@]1(N)CC[C@H]1F,8.9

---

isomer,energy
CCC(S)C(C)=S,0.0
CC[C@@H]1S[C@@]1(C)S,0.8
C=C(S)C(S)CC,4.2
C[C@@H]1[C@@H](S)[C@]1(C)S,10.7

---

isomer,energy
CON(C)C(N)(O)ON,0.0
COC(N)(ON)N(C)O,4.8
COC(N)(NO)N(C)O,5.0